Lowest calculated barriers found (electronic energies, gas phase; relative to separate molecules; products apart, ions in contact; closed-shell steps only)

From C=C(CBr)C(C)C(C)=N

| product | barrier (kcal/mol) | reaction energy (kcal/mol) | kind |
|---|---|---|---|
| C/C=C(/C)CBr.CC#N | 46.1 ± 0.6 | 4.2 ± 0.6 |  |
| Br.C=C1CCC(=N)C1C | 74.1 ± 0.6 | 4.9 ± 0.6 | loss of hydrogen bromide |
| CC1=N[C@](C)(CBr)[C@@H]1C | 87.8 ± 0.6 | 2.7 ± 0.6 |  |
| CC1=NC[C@H](CBr)[C@H]1C | 87.9 ± 0.7 | -15.3 ± 0.6 |  |
| C=C(CC)CBr.CC#N | 97.1 ± 0.7 | 5.8 ± 0.6 |  |
| C.C=C(CBr)C(C)C#N | 99.8 ± 0.7 | 4.9 ± 0.6 | loss of methane |

---

From C/N=C1/CC1=S.CCCN(O)S

| product | barrier (kcal/mol) | reaction energy (kcal/mol) | kind |
|---|---|---|---|
| C/N=C1/CC1[S-].CCC[N+](O)=S | 24.1 ± 2.2 | 5.7 ± 2.2 | hydrogen transfer between molecules |
| CCC([SH+][C-]1C/C1=N/C)N(O)S | 48.5 ± 2.2 | 30.0 ± 0.8 | addition |
| C/N=C(/C)C(=S)CCCN(O)S | 56.8 ± 0.8 | -53.1 ± 0.8 |  |

---

From CCC(Cl)(N(N)O)P(C)F

| product | barrier (kcal/mol) | reaction energy (kcal/mol) | kind |
|---|---|---|---|
| CCC(Cl)(N=N)P(C)F.O | 37.2 ± 0.7 | -16.4 ± 0.7 | loss of water |
| C/C=C(\N(N)O)P(C)F.Cl | 37.8 ± 0.7 | 19.6 ± 0.7 | loss of hydrogen chloride |
| CCC(Cl)(N=O)P(C)F.N | 41.2 ± 0.7 | 3.1 ± 0.7 | loss of ammonia |
| CCC(C)(N(N)O)P(F)Cl | 58.6 ± 0.7 | -12.6 ± 0.7 |  |
| CCC(Cl)P(C)F.NN=O | 72.3 ± 2.1 | 3.0 ± 0.7 |  |
| C=PC(Cl)(CC)N(N)O.F | 75.0 ± 0.7 | 41.0 ± 0.7 | loss of hydrogen fluoride |

---

From CC1CC(=N)S1.CCc1cnoc1

| product | barrier (kcal/mol) | reaction energy (kcal/mol) | kind |
|---|---|---|---|
| C/C=C1/C=NO[C@H]1[C@]1(N)C[C@@H](C)S1 | 43.2 ± 0.9 | -0.4 ± 0.9 | addition |
| CCC1=CNO[C@H]1C[C@H]1CC(=N)S1 | 79.5 ± 0.9 | 9.7 ± 0.9 | addition |

---

From CC=C=C=NC.O[C@H]1CO[C@H]1Cl

| product | barrier (kcal/mol) | reaction energy (kcal/mol) | kind |
|---|---|---|---|
| CN=C=C[C@@H](C)O[C@H]1CO[C@H]1Cl | 36.3 ± 0.8 | -28.4 ± 0.8 | addition |
| C/C=C1/C(=N\C)[C@@H](O)CO[C@H]1Cl | 63.2 ± 2.2 | -68.2 ± 0.8 |  |

---

From CP(C)/N=C(/F)CO

| product | barrier (kcal/mol) | reaction energy (kcal/mol) | kind |
|---|---|---|---|
| C.CP1N=C(F)CO1 | 70.7 ± 0.6 | -7.0 ± 0.6 | loss of methane |

---

From C=C1OC(N)=CC1(C)C

| product | barrier (kcal/mol) | reaction energy (kcal/mol) | kind |
|---|---|---|---|
| C=C1OC(=N)CC1(C)C | 67.0 ± 0.6 | -10.1 ± 0.6 | [1,3] hydrogen shift |
| C=C(O)C(C)(C)C=C=N | 73.1 ± 0.6 | 20.7 ± 0.6 |  |
| CC1(C)[C@H]2C(=N)O[C@]21C | 80.7 ± 0.7 | 20.1 ± 0.7 |  |
| C=C1O[C@H](N)[C@H]2C[C@@]12C | 95.4 ± 2.1 | 6.0 ± 0.7 |  |
| CC1(C)C2=C(N)OC21C | 113.0 ± 0.7 | 64.2 ± 0.6 |  |

---

From O[C@H]1CC[C@@](S)(Cl)C1

| product | barrier (kcal/mol) | reaction energy (kcal/mol) | kind |
|---|---|---|---|
| Cl.OC1C=C(S)CC1 | 36.9 ± 0.7 | 13.7 ± 0.6 | loss of hydrogen chloride |
| Cl.OC1CCC(=S)C1 | 42.8 ± 0.6 | 11.0 ± 0.6 | loss of hydrogen chloride |
| OC1C=C(Cl)CC1.S | 65.2 ± 2.1 | 17.7 ± 0.6 | loss of hydrogen sulfide |
| O.SC1(Cl)C=CCC1 | 65.5 ± 0.6 | 11.3 ± 0.6 | loss of water |
| OC1CC=C(Cl)C1.S | 69.5 ± 2.1 | 17.9 ± 0.6 | loss of hydrogen sulfide |
| CC(O)CCC(=S)Cl | 78.0 ± 0.6 | 8.8 ± 0.6 |  |
| CCC(O)CC(=S)Cl | 78.7 ± 0.6 | 9.8 ± 0.6 |  |
| CCC(S)(Cl)CC=O | 84.6 ± 0.6 | 6.9 ± 0.6 |  |
| CC(S)(Cl)CCC=O | 86.5 ± 0.6 | 4.6 ± 0.6 |  |

---

From C=C(C)C1(C)CCN1C

| product | barrier (kcal/mol) | reaction energy (kcal/mol) | kind |
|---|---|---|---|
| C=NCCC(C)=C(C)C | 41.1 ± 0.7 | -8.7 ± 0.6 |  |

---

From C=N[C@H]1N[C@H]1N

| product | barrier (kcal/mol) | reaction energy (kcal/mol) | kind |
|---|---|---|---|
| C/N=C\NC=N | 32.1 ± 0.4 | -27.4 ± 0.4 |  |
| NC1C=NCN1 | 39.9 ± 0.5 | -27.1 ± 0.4 | [1,3] shift of a group |
| N=C/C=N\CN | 46.7 ± 0.5 | -10.8 ± 0.4 |  |
| C=NC(N)C=N | 59.5 ± 0.4 | -12.3 ± 0.4 |  |

---

From C=C(C)[C@]12C[C@H](CN1)O2

| product | barrier (kcal/mol) | reaction energy (kcal/mol) | kind |
|---|---|---|---|
| C=C(C)C1=[NH+]CC([O-])C1 | 21.0 ± 0.6 | 16.7 ± 0.6 | ring opening |
| C=CCNC(=O)C(=C)C | 47.6 ± 2.1 | -27.7 ± 0.6 |  |
| C=C(C)C1(O)CC=CN1 | 73.4 ± 0.7 | -20.1 ± 0.6 |  |

---

From CC[C@](C)(O)[C@@H]1SN1C

| product | barrier (kcal/mol) | reaction energy (kcal/mol) | kind |
|---|---|---|---|
| CCC(C)(O)/C(S)=N/C | 44.8 ± 2.1 | -19.3 ± 0.6 |  |